Calculated barriers for different R in [R][SiH2]Cl with hydrazine (gas phase, electronic energies; reactants and products apart; closed-shell steps only; lowest routes found; from a machine-learned potential, ±0.4 kcal/mol)

R = 4-pyridyl: Cl[SiH2]c1ccncc1.NN → NN[SiH](Cl)c1ccncc1.[H][H]

R,barrier / kcal/mol,reaction energy / kcal/mol
formyl,31.6,-12.4
amino,33.9,-12.5
vinyl,37.6,-11.2
4-pyridyl,40.7,-12.3
dimethylphosphino,40.9,-10.3